Calculated barriers for different R in [R]CC(=O)F with cyanide (addition) (gas phase, electronic energies; relative to the pair in contact; lowest routes found; ±0.6 kcal/mol)

R = acetoxy: CC(=O)OCC(=O)F.[C-]#N → CC(=O)OCC([O-])(F)C#N

| R | barrier (kcal/mol) | reaction energy (kcal/mol) |
|---|---|---|
| acetamido | 11.1 | 1.3 |
| acetoxy | 4.5 | -7.8 |
| oxiranyl | 8.5 | -2.5 |
| trifluoromethyl | 1.7 | -8.4 |
| ethyl | 6.7 | -2.1 |
| 2-oxopropyl | 8.9 | -0.6 |
| fluoro | 4.9 | -8.0 |
| amino | 5.0 | -3.1 |
| H | 6.4 | -2.1 |
| methyl | 5.8 | -2.2 |
| allyl | 7.8 | -2.3 |
| methoxymethyl | 2.3 | -7.3 |
| dimethylphosphino | 7.0 | -2.6 |